[R]COC with silane: computed barriers against R (gas phase, electronic energies; reactants and products apart; closed-shell steps only; lowest routes found; ±0.5 kcal/mol)

R = tert-butyl: COCC(C)(C)C.[SiH4] → C.CC(C)(C)CO[SiH3]

| R | barrier (kcal/mol) | reaction energy (kcal/mol) |
|---|---|---|
| tert-butyl | 67 | -43 |
| 2-furyl | 67 | -42 |
| ethyl | 68 | -42 |
| cyanomethyl | 68 | -42 |
| cyclobutyl | 68 | -42 |
| H | 68 | -42 |
| methoxy | 69 | -42 |
| aminomethyl | 70 | -43 |